Addition, calculated barrier and reaction energy (gas phase, no zero-point energy; relative to separate molecules; closed-shell steps only)

(barrier, reaction energy; kcal/mol)
C#CC(=C)SN.N=CC1COC1 → C#CC(=C)S(=N)C(N)C1COC1: 17.4 ± 0.9, 5.2 ± 0.8
N/C(=C/O)CO.O=C1CNO1 → N[C@](C=O)(CO)[C@@]1(O)CNO1: 23.9 ± 0.8, -9.8 ± 0.8
C=C(C)C(=O)Br.C=C(C)P(C)F → C=C(CC(C)(C)P(C)F)C(=O)Br: 31.6 ± 0.8, -20.1 ± 0.8
C=CO/C=N/O.Cc1nsc(=O)o1 → C=CO[C@H](N=O)[C@]1(O)OC(C)=NS1: 45.2 ± 0.9, 21.5 ± 0.9
N/C(=C/O)CO.O=C1CNO1 → N[C@](C=O)(CO)[C@]1(O)CNO1: 23.9 ± 0.8, -11.3 ± 0.8
C1=NP1.CN(N)C=C=S → CN(N)CC(=S)N1C=P1: 30.1 ± 0.6, -19.5 ± 0.6
C=C1SPS1.FC1=CN=CC1 → FC1=CC=NC1CC1SPS1: 34.2 ± 0.8, -27.9 ± 0.8
C=C(C)C(=O)Br.C=C(C)P(C)F → C=C(CCC(C)C(=O)Br)P(C)F: 24.1 ± 0.8, -21.0 ± 0.8
C/C=C/SCS.CC(C=O)CP → C[C@H](C=O)CP[C@H](C)CSCS: 46.6 ± 0.8, -25.9 ± 0.8
CC1=NC1(O)F.COC(=O)S → CO[C@](O)(S)O[C@@]1(F)N=C1C: 40.4 ± 0.8, 8.2 ± 0.8
FC1(CCl)C=C1.OC/C(F)=N/S → OC[C@](F)(N=S)[C@@H]1C[C@]1(F)CCl: 28.1 ± 0.8, -23.5 ± 2.2
CO/C=C/CO.NB1CC=C1Cl → CO/C=C/CO[C@H]1CB(N)[C@@H]1Cl: 49.5 ± 0.8, -17.1 ± 0.8
C=C1OC1C=O.CC(=O)/C=C/S → C=C(/C=C/S)OC[C@H]1O[C@@H]1C=O: 50.4 ± 0.8, -10.9 ± 0.8
NCc1ncc[nH]1.O=C(O)CP → NCC1=NCC(PCC(=O)O)N1: 55.2 ± 0.8, -3.0 ± 0.8
BC(=C)CCC.C=C=NC#CCl → B/C(=C\CC)CC/C=N\C#CCl: 34.2 ± 2.2, -35.4 ± 0.8